Easiest reactions found, calculated (gas phase, electronic energies; reactants and products apart)

**O=C1C=CC(=O)C(c2ccccc2)=C1.O=[O+][O-]**
1. O=C1C=CC(=O)[C@]2(c3ccccc3)OOO[C@H]12; activation energy 21 ± 3 kJ/mol   energy change -176 ± 3 kJ/mol  ([3+2] cycloaddition)
2. O=C1C=C(OOO)C(=O)C(c2ccccc2)=C1; activation energy 149 ± 9 kJ/mol   energy change -193 ± 3 kJ/mol  (addition)

**CC(=O)CC1=CC(=O)C=CC1=O.O=[O+][O-]**
1. CC(=O)CC1=CC(=O)[C@H]2OOO[C@H]2C1=O; activation energy 23 ± 3 kJ/mol   energy change -178 ± 3 kJ/mol  ([3+2] cycloaddition)

**O=C1C=CC(=O)C(C(F)F)=C1.O=[O+][O-]**
1. O=C1C=CC(=O)[C@]2(C(F)F)OOO[C@H]12; activation energy 35 ± 4 kJ/mol   energy change -180 ± 4 kJ/mol  ([3+2] cycloaddition)
2. O=C1C=C(C(F)F)C(=O)C=C1OOO; activation energy 152 ± 9 kJ/mol   energy change -192 ± 4 kJ/mol  (addition)
3. O=C1C=C(OOO)C(=O)C(C(F)F)=C1; activation energy 153 ± 10 kJ/mol   energy change -190 ± 4 kJ/mol  (addition)
4. O=C1C=CC(=O)C(C(F)F)=C1OOO; activation energy 156 ± 9 kJ/mol   energy change -180 ± 4 kJ/mol  (addition)

**CC(C)C1=CC(=O)C=CC1=O.O=[O+][O-]**
1. CC(C)C1=CC(=O)[C@H]2OOO[C@H]2C1=O; activation energy 26 ± 2 kJ/mol   energy change -181 ± 2 kJ/mol  ([3+2] cycloaddition)
2. CC(C)[C@]12OOO[C@H]1C(=O)C=CC2=O; activation energy 27 ± 2 kJ/mol   energy change -174 ± 3 kJ/mol  ([3+2] cycloaddition)
3. CC(C)C1=C(OOO)C(=O)C=CC1=O; activation energy 146 ± 9 kJ/mol   energy change -190 ± 2 kJ/mol  (addition)
4. CC(C)C1=CC(=O)C=C(OOO)C1=O; activation energy 151 ± 9 kJ/mol   energy change -187 ± 2 kJ/mol  (addition)
5. CC(C)C1=CC(=O)C(OOO)=CC1=O; activation energy 153 ± 9 kJ/mol   energy change -196 ± 2 kJ/mol  (addition)

**O=C1C=CC(=O)C(O)=C1.O=COO**
1. O=C1C(O)=CC(=O)[C@H]2O[C@@H]12.O=CO; activation energy 94 ± 2 kJ/mol   energy change -176 ± 2 kJ/mol
2. O=CO[C@H]1C(=O)C(O)=CC(=O)[C@H]1O; activation energy 122 ± 3 kJ/mol   energy change -276 ± 2 kJ/mol
3. O=C1C=CC(=O)[C@H]([C@@H](O)OO)C1=O; activation energy 122 ± 2 kJ/mol   energy change 11 ± 2 kJ/mol  (addition)
4. O=COC1C(=O)C=CC(=O)C1(O)O; activation energy 145 ± 9 kJ/mol   energy change -280 ± 2 kJ/mol
5. O=COOC1(O)C=CC(=O)C(O)=C1; activation energy 153 ± 2 kJ/mol   energy change -7 ± 2 kJ/mol  (addition)
6. O=COOC1(O)CC(=O)C=CC1=O; activation energy 167 ± 2 kJ/mol   energy change -37 ± 2 kJ/mol  (addition)

**O=C1C=CC(=O)C(CC(=O)O)=C1.Oc1ccccc1**
1. O=C(O)CC1=C[C@](O)([C@H]2C=CC=CC2=O)C=CC1=O; activation energy 79 ± 3 kJ/mol   energy change 32 ± 3 kJ/mol  (addition)

**O=C1C=CC(=O)C(Cl)=C1.Oc1ccccc1**
1. O=C1C=CC(=O)[C@]2(Cl)[C@H]3C=C[C@H](C=C3O)[C@H]12; activation energy 129 ± 5 kJ/mol   energy change 16 ± 5 kJ/mol  ([4+2] cycloaddition)
2. O=C1C=CC(=O)C(Cl)(Oc2ccccc2)C1; activation energy 207 ± 5 kJ/mol   energy change -37 ± 5 kJ/mol  (addition)
3. O=C1C=CC2=C(Cl)[C@H]1[C@@H]1C=CC=C[C@]1(O)O2; activation energy 287 ± 5 kJ/mol   energy change 257 ± 5 kJ/mol  ([4+2] cycloaddition)
4. O=C1C=CC(O)=C(Cl)C1c1ccccc1O; activation energy 343 ± 5 kJ/mol   energy change -71 ± 5 kJ/mol  (addition)

**CC1=CC(=O)C=CC1=O.Oc1ccccc1**
1. C[C@]1([C@@H]2C=CC=CC2=O)CC(=O)C=CC1=O; activation energy 147 ± 3 kJ/mol   energy change 17 ± 3 kJ/mol  (addition)